Lowest calculated barriers found (electronic energies, gas phase; reactants and products apart; closed-shell steps only; from a machine-learned potential)

Reactions of C=CN(O)CCl.O=C=C=C=C=S

| product | barrier (eV) | reaction energy (eV) |
|---|---|---|
| O=C1C#CC(=S)C(N(O)CCl)C1 | 0.49 ± 0.10 | -1.00 ± 0.10 |
| O=C1C#CC(=S)CC1N(O)CCl | 0.88 ± 0.10 | -0.99 ± 0.10 |

* * *

Reactions of CC(=O)NCC(N)C(=O)O

| product | barrier (eV) | reaction energy (eV) |
|---|---|---|
| C[C@]1(O)NC[C@H](C(=O)O)N1 | 2.07 ± 0.03 | 0.42 ± 0.03 |
| C/C(O)=[NH+]/C/C(N)=C(/[O-])O | 2.19 ± 0.03 | 2.00 ± 0.03 |
| C[C@]1(O)NC[C@@H](C(=O)O)N1 | 2.22 ± 0.03 | 0.56 ± 0.03 |
| CC(=O)N[CH-]C([NH3+])C(=O)O | 2.68 ± 0.03 | 2.25 ± 0.03 |
| CC(=O)N1CC(N)C1(O)O | 2.82 ± 0.03 | 1.06 ± 0.03 |
| C=C(O)NCC(N)C(=O)O | 2.97 ± 0.03 | 1.12 ± 0.03 |
| CC(=O)NCCN.O=C=O | 3.48 ± 0.03 | -0.18 ± 0.03 |
| C.NC(CN=C=O)C(=O)O | 3.82 ± 0.03 | 0.73 ± 0.03 |

* * *

Reactions of C=CC(O)O/C(O)=C(\C)CC

| product | barrier (eV) | reaction energy (eV) |
|---|---|---|
| CCC(C)(C/C=C\O)C(=O)O | 1.08 ± 0.02 | -1.47 ± 0.02 |
| CC[C@]1(C)C(=O)O[C@@H](O)[C@@H]1C | 1.61 ± 0.02 | -1.99 ± 0.02 |
| C=CC=O.CCC(C)=C(O)O | 1.91 ± 0.02 | 0.36 ± 0.02 |
| C=C=CO/C(O)=C(\C)CC.O | 3.63 ± 0.02 | 1.46 ± 0.02 |

* * *

Reactions of CC1(C=N)CNC(N)=C(N)S1

| product | barrier (eV) | reaction energy (eV) |
|---|---|---|
| C[C@]12CN=C(N)[C@](N)(S1)[C@H]2N | 1.53 ± 0.03 | -0.47 ± 0.03 |
| C[C@]12CN[C@](N)(C(=N)S1)[C@@H]2N | 1.82 ± 0.03 | -0.59 ± 0.03 |
| C=C(C)C=N.N=C(N)C(N)=S | 1.95 ± 0.03 | 0.24 ± 0.03 |
| C=C(C=N)CNC(=[NH2+])C(N)[S-] | 2.27 ± 0.03 | 0.74 ± 0.03 |
| CC1(C=N)C[N-]C([NH3+])=C(N)S1 | 2.37 ± 0.03 | 1.61 ± 0.03 |
| CC1(C=N)C[NH2+]C([NH-])=C(N)S1 | 2.51 ± 0.03 | 1.73 ± 0.03 |

* * *

Reactions of CC(C)CCC[SiH3]

| product | barrier (eV) | reaction energy (eV) |
|---|---|---|
| CC1(C)CCC[SiH2]1.[H][H] | 3.54 ± 0.02 | 0.66 ± 0.02 |
| CCCC(C)C[SiH3] | 4.00 ± 0.02 | 0.03 ± 0.02 |
| CC(C)CC1C[SiH2]1.[H][H] | 4.12 ± 0.02 | 1.93 ± 0.02 |

* * *

Reactions of CCC1(O)NCCN1O

| product | barrier (eV) | reaction energy (eV) |
|---|---|---|
| CCC1(O)NCC[NH+]1[O-] | 1.92 ± 0.03 | 0.45 ± 0.03 |
| CCC1=NCCN1O.O | 1.93 ± 0.03 | 0.30 ± 0.03 |
| C/C=C1/NCCN1O.O | 2.33 ± 0.03 | 0.88 ± 0.03 |
| CCC(=O)N(O)CCN | 2.56 ± 0.03 | -0.27 ± 0.03 |
| CCC1(O)N=CCN1.O | 2.65 ± 0.03 | -1.10 ± 0.03 |
| CCC(=O)NCCNO | 2.70 ± 0.03 | -0.37 ± 0.03 |